Computed reactions, easiest found (gas phase, electronic energies; reactants and products apart; from a machine-learned potential)

CCCCC(C)(N)PN

| product | barrier (kcal/mol) | reaction energy (kcal/mol) |
|---|---|---|
| CCCCC(C)([NH3+])[P-]N | 52.6 ± 0.7 | 37.3 ± 0.7 |
| C.CCCC/C(N)=P/N | 89.3 ± 0.7 | 9.3 ± 0.6 |


CC(C)=C(CS)N(C)BN

| product | barrier (kcal/mol) | reaction energy (kcal/mol) |
|---|---|---|
| CC(C)C1(N(C)BN)CS1 | 51.0 ± 0.7 | -1.4 ± 0.7 |
| CN(BN)C1CSC1(C)C | 60.8 ± 2.1 | -2.4 ± 0.7 |
| C=S.CC(C)=CN(C)BN | 76.9 ± 0.7 | 26.6 ± 0.7 |
| CN1BNC(C)(C)C1CS | 91.0 ± 0.7 | -8.0 ± 0.7 |


C#CPCOC.CC(=S)OC#N

| product | barrier (kcal/mol) | reaction energy (kcal/mol) |
|---|---|---|
| COCP=C=CC(=N)OC(C)=S | 29.1 ± 0.8 | -28.4 ± 0.8 |